Computed reactions and their energies (gas phase, no zero-point energy; reactants and products apart; closed-shell steps only; machine-learned potential)

reactant: C#C[P:1]1CC[CH2:2]1.COC(=O)[NH:4][BH2:3]
product: C#C[P:1]1CC[CH2:2][BH2-:3][NH+:4]1C(=O)OC
bonds: broken P1–C2; formed P1–N4, C2–B3
reaction energy: -6.2 ± 0.8 kcal/mol

reactant: B[NH:2]C(=O)OC.C(P1CCC1)#[CH:1]
product: B[N:2](C(=O)OC)[CH2:1]C#P1CCC1
bonds: broken N2–H3; formed C1–N2, C1–H3
reaction energy: 21.6 ± 0.9 kcal/mol


reactant: O/C(F)=C1/C[S:1]C([SH:2])=C1F
product: O/C(F)=C1/C[SH+:1]C([S-:2])=C1F
bonds: broken S2–H3; formed S1–H3
reaction energy: 35.3 ± 0.7 kcal/mol

reactant: FC1=C(S)SC/C1=[C:2](/[OH:1])[F:3]
product: FC1=C(S)SCC1=[C:2]=[O:1].[FH:3]
bonds: broken O1–H4, C2–F3; formed F3–H4
reaction energy: 15.1 ± 0.7 kcal/mol


reactant: CC[C:1](C(C)C)([CH3:2])[O:3][CH2:4][Br:5]
product: CC[C:1](C(C)C)=[CH2:2].[BrH:5].[O:3]=[CH2:4]
bonds: broken C1–O3, C2–H6, C4–Br5; formed Br5–H6
reaction energy: 33.8 ± 0.8 kcal/mol

reactant: CC(C)[C:2](C)([CH2:1]C)[O:3]CBr
product: BrC[OH:3].CC(C)/[C:2](C)=[CH:1]/C
bonds: broken C1–H4, C2–O3; formed O3–H4
reaction energy: 16.3 ± 0.7 kcal/mol

reactant: CC[C:1](C(C)C)([CH3:2])[O:3]CBr
product: BrC[OH:3].CC[C:1](C(C)C)=[CH2:2]
bonds: broken C1–O3, C2–H4; formed O3–H4
reaction energy: 17.5 ± 0.7 kcal/mol

reactant: CC[C:1](C)(OCBr)[CH:2](C)[CH3:3]
product: CC[CH:1](C)OCBr.C[CH:2]=[CH2:3]
bonds: broken C1–C2, C3–H4; formed C1–H4
reaction energy: 22.8 ± 0.7 kcal/mol


reactant: C[N:1](C)C(CN)(CON)[SH:2]
product: C[NH+:1](C)C(CN)(CON)[S-:2]
bonds: broken S2–H3; formed N1–H3
reaction energy: 5.5 ± 0.7 kcal/mol

reactant: CN(C)C(S)(CN)[CH2:1][O:2][NH2:3]
product: CN(C)C(S)(CN)[CH:1]=[O:2].[NH3:3]
bonds: broken C1–H4, O2–N3; formed N3–H4
reaction energy: -35.9 ± 0.7 kcal/mol


reactant: NS/C(=C/[NH:1]S)C(CO)=[O:2]
product: NSC(/C=[N:1]/S)=C(\CO)[OH:2]
bonds: broken N1–H3; formed O2–H3
reaction energy: 7.6 ± 0.7 kcal/mol

reactant: NS/[C:1](=C/NS)[C:2](=O)[CH2:3][OH:4]
product: NS/[CH:1]=C/NS.[CH2:3]=[O:4].[O+]#[C-:2]
bonds: broken C1–C2, C2–C3, O4–H5; formed C1–H5
reaction energy: 37.2 ± 0.7 kcal/mol

reactant: NS/C(=C/NS)[C:1](=O)[CH2:2][OH:3]
product: NS/C(=C/NS)[CH:1]=O.[CH2:2]=[O:3]
bonds: broken C1–C2, O3–H4; formed C1–H4
reaction energy: 26.3 ± 0.7 kcal/mol


reactant: COB1[CH:1]=C[O:2][CH2:3]1
product: COB1[CH:1](C=[O:2])[CH2:3]1
bonds: broken O2–C3; formed C1–C3
reaction energy: 25.2 ± 0.5 kcal/mol

reactant: COB1C[O:3][CH:2]=[CH:1]1
product: COB(C[OH:3])[C:1]#[CH:2]
bonds: broken C1–H4, C2–O3; formed O3–H4
reaction energy: 25.6 ± 0.5 kcal/mol


reactant: C=CS[C:1]1(Cl)C=C[C:2]1=O
product: C=CS/[C:1](Cl)=C\C=[C:2]=O
bonds: broken C1–C2
reaction energy: -4.5 ± 0.6 kcal/mol

reactant: O=C1[C:3](Cl)([S:2]C=[CH2:1])C=[CH:4]1
product: O=C1[C:3](Cl)=C[CH:4]1[CH2:1]C=[S:2]
bonds: broken S2–C3; formed C1–C4
reaction energy: -4.9 ± 0.6 kcal/mol

reactant: C=[CH:1][S:2][C:3]1(Cl)C=[CH:4]C1=O
product: C=[C:1]=[S:2].O=C1[C:3](Cl)=C[CH2:4]1
bonds: broken C1–H5, S2–C3; formed C4–H5
reaction energy: 20.6 ± 0.6 kcal/mol

reactant: ClC1(S[CH:2]=[CH2:1])C(=[O:4])C=[CH:3]1
product: Cl[C@]12S[C@@H:2]3[CH2:1][O:4]C1=C[C@H:3]23
bonds: formed C1–O4, C2–C3
reaction energy: 54.2 ± 0.6 kcal/mol

reactant: Cl[C:3]1([S:2]C=[CH2:1])C=CC1=[O:4]
product: Cl[C:3]1=CC=C1[O:4][CH2:1]C=[S:2]
bonds: broken S2–C3; formed C1–O4
reaction energy: 55.3 ± 0.6 kcal/mol


reactant: CS/C=C1/[CH2:1][O:2]1
product: C/[S+]=C\C(=[CH2:1])[O-:2]
bonds: broken C1–O2
reaction energy: 2.4 ± 0.4 kcal/mol

reactant: CS/[CH:1]=[C:2]1/CO1
product: CS[C:1][CH:2]1CO1
bonds: broken C1–H3; formed C2–H3
reaction energy: 32.4 ± 0.4 kcal/mol